Calculated barriers (electronic energies, gas phase; ±0.6 kcal/mol)

{"reactant": "C/C=C(/C)C1(F)C=CC1", "reactions_kcal_mol": [{"product": "C=C/C=C(F)\\C(C)=C/C", "barrier": 34.4, "type": "ring opening"}, {"product": "C=C/C=C(F)/C(C)=C\\C", "barrier": 37.7, "type": "ring opening"}, {"product": "C[C@H]1[C@@H]2C[C@@]3(F)[C@@H]2[C@@]13C", "barrier": 65.2}, {"product": "C=CC/C(F)=C(\\C)C=C", "barrier": 66.2}, {"product": "CC[C@]1(C)[C@@H]2C=C[C@@]21F", "barrier": 66.4}, {"product": "C/C=C(/C)C1=CC=C1.F", "barrier": 67.1, "type": "loss of hydrogen fluoride"}]}